Computed reactions and their energies (electronic energies, gas phase; reactants and products apart; closed-shell steps only; ±0.6 kcal/mol)

From COCN(C#[NH+])[B-](F)(F)F

| product | reaction energy (kcal/mol) |
|---|---|
| C=[N+](C#N)[B-](F)(F)F.CO | 20.8 |
| C=O.C=[N+](C=N)[B-](F)(F)F | 11.4 |
| CO/C=[N+](/C=N)[B-](F)(F)F | -9.7 |
| C=O.CN(C#[NH+])[B-](F)(F)F | 20.5 |

From CC(CCO)OC=S

| product | reaction energy (kcal/mol) |
|---|---|
| C=CCCO.O=CS | 17.2 |
| C/C=C\CO.O=CS | 17.9 |
| C/C=C/CO.O=CS | 16.2 |
| C=CCCO.OC=S | 18.2 |
| C[C@H]1C[C@H](O)[C@@H](S)O1 | -5.5 |
| C=O.CC(C)OC=S | 17.8 |

From CCCCC(Cl)CN

| product | reaction energy (kcal/mol) |
|---|---|
| CCC/C=C/CN.Cl | 20.8 |
| CCCC/C=C\N.Cl | 16.7 |
| CCCC[C-](Cl)C[NH3+] | 64.7 |
| C=N.CCCCCCl | 24.9 |

From CCC(=S)SN.COC(N)C=N

| product | reaction energy (kcal/mol) |
|---|---|
| CC[C@H](SN)S/N=C/[C@H](N)OC | -2.3 |